Easiest reactions found, calculated (gas phase, no zero-point energy; products apart; closed-shell steps only; ±0.6 kcal/mol)

**CC1=[N+](C)[BH2-][C@H](O)[C@H]1O**

| product | barrier (kcal/mol) | reaction energy (kcal/mol) |
|---|---|---|
| C[NH+]1[BH2-]C2OC1(C)C2O | 61.9 | 18.3 |
| C[NH+]1[BH2-]C(O)C2OC21C | 63.1 | 18.9 |
| [BH3-]/[N+](C)=C(/C)C(O)C=O | 72.2 | 18.3 |
| C/C=[N+](\C)[BH2-]C(O)C=O | 74.0 | 9.1 |
| BN(C)[C@]1(C)O[C@@H]1CO | 81.9 | 10.3 |

---

**CC(C)(CF)CS**

| product | barrier (kcal/mol) | reaction energy (kcal/mol) |
|---|---|---|
| C=S.CC(C)CF | 81.3 | 28.7 |
| CC1(CS)CC1.F | 86.1 | 19.4 |
| CC(C)(F)CCS | 87.3 | -4.1 |
| CCC(C)(S)CF | 92.1 | 1.0 |
| CC(C)(S)CCF | 94.8 | 1.0 |